Loss of methanethiol: 6 computed examples (gas phase, electronic energies; products apart; closed-shell steps only; machine-learned potential)

barrier, reaction energy in kcal/mol
CSC(O)COP(=O)(O)O → CS.O=CCOP(=O)(O)O: 47.9 ± 0.7, 17.8 ± 0.7
CN[C@H]1N[C@@](F)(SC)[C@@H]1C → CN[C@H]1N=C(F)[C@@H]1C.CS: 62.6 ± 0.7, 19.9 ± 0.7
CO[C@H](C)[C@@](N)(O)SC → COC(C)C(N)=O.CS: 34.1 ± 0.6, -4.8 ± 0.6
COC#CCC(S)CSC → C=C(S)CC#COC.CS: 77.7 ± 0.7, 22.6 ± 0.7
CO[C@H](C)[C@@](N)(O)SC → COC(C)C(=N)O.CS: 42.6 ± 0.6, 7.2 ± 0.6
C[C@@H](CCl)[C@H](C)CS → C/C=C(/C)CCl.CS: 88.2 ± 2.1, 21.5 ± 0.6